Loss of ethane, calculated barrier and reaction energy (electronic energies, gas phase; products apart; closed-shell steps only; from a machine-learned potential)

(barrier, reaction energy; kcal/mol)
CCB(C)C(N)O → CB1NC1O.CC: 50.3 ± 0.5, 14.0 ± 0.5
CC[Si](O)(CO)OC → CC.CO[Si](=O)CO: 63.1 ± 0.6, 37.5 ± 0.6
C=C[Si](C)(O)CC → C=C[Si](C)=O.CC: 65.8 ± 0.5, 38.0 ± 0.5
CCC(O)(O)C=C=O → CC.O=C=CC(=O)O: 79.8 ± 0.3, -5.3 ± 0.3
CCC(N)=O → CC.N=C=O: 86.1 ± 0.4, 15.7 ± 0.4
C=C=CC(O)(CC)N(C)CN → C=C=CC(=O)N(C)CN.CC: 89.3 ± 0.8, -4.7 ± 0.8